Calculated reaction energies (electronic energies, gas phase; relative to separate molecules; products apart, ions in contact; closed-shell steps only; from a machine-learned potential)

From CC(C)[C@H]1N=CCC[C@@H]1C
* C=CC.CC1C=NCCC1, reaction energy 1.14 ± 0.03 eV
* C=C/N=C/C(C)C.C=CC, reaction energy 1.81 ± 0.03 eV
* CC(C)[C@H]1N[C]CC[C@@H]1C, reaction energy 1.53 ± 0.03 eV
* C=CN=C(C(C)C)C(C)C, reaction energy 0.78 ± 0.03 eV

From BrC1=CCCO1.C/N=C/OCl
* C=N[C@H](OCl)[C@@H]1CCO[C@H]1Br, reaction energy -1.03 ± 0.03 eV
* C=N[C@H](OCl)[C@@]1(Br)CCCO1, reaction energy -0.98 ± 0.03 eV
* CN[C@H](OCl)[C@@]1(Br)C=CCO1, reaction energy -0.90 ± 0.03 eV

From CO[C@H](N)[C@@H]1CCO1
* C=C.COC(N)C=O, reaction energy 0.40 ± 0.02 eV
* C=CC(N)OC.C=O, reaction energy 0.56 ± 0.02 eV
* COC(N)/C=C/CO, reaction energy -0.30 ± 0.02 eV

From CC/C(F)=C(\CC)CCl
* C=C(CC)/C(F)=C/C.Cl, reaction energy 0.64 ± 0.03 eV
* CC=C=C(CC)CCl.F, reaction energy 1.08 ± 0.03 eV
* CCC(F)C1(CCl)CC1, reaction energy 0.28 ± 0.03 eV
* CCC1=C(CC)C1Cl.F, reaction energy 1.55 ± 0.03 eV

From C[C@H](S)[C@@H]1CSCCO1
* C=CC1CSCCO1.S, reaction energy 0.99 ± 0.03 eV
* C=C(OCCS)C(C)S, reaction energy 0.69 ± 0.03 eV
* C[C@@H]1SCCO[C@H]1CS, reaction energy 0.20 ± 0.03 eV
* C=CSC[C@H](O)[C@H](C)S, reaction energy 0.45 ± 0.03 eV
* C[C@H](S)[C@@H]([O-])C[S+]1CC1, reaction energy 2.82 ± 0.03 eV
* C1CSCCO1.CC=S, reaction energy 1.09 ± 0.03 eV

From BCC(C)SN(C)C
* BCC=C.C[NH+](C)[S-], reaction energy 1.39 ± 0.02 eV
* BCC(C)=S.CNC, reaction energy 0.42 ± 0.02 eV
* BCC(SC)N(C)C, reaction energy -0.12 ± 0.03 eV

From CC(=O)C(C=[NH2+])CCl
* CC(=[OH+])C(C=N)CCl, reaction energy 1.06 ± 0.02 eV
* C=CC=[NH2+].CC(=O)Cl, reaction energy 0.13 ± 0.02 eV
* C/C(=C/C=[NH2+])OCCl, reaction energy 0.27 ± 0.02 eV
* C[C@]1(O)[C@@H](N)[C@H]1[CH+]Cl, reaction energy 2.88 ± 0.09 eV
* CC=O.[NH2+]=C/C=C\Cl, reaction energy 0.73 ± 0.02 eV

From OCC/N=C(/O)CO
* O=C(CO)NCCO, reaction energy -0.64 ± 0.02 eV
* OCC1(O)NCCO1, reaction energy -0.26 ± 0.02 eV
* C=NC(O)CO.C=O, reaction energy 1.38 ± 0.02 eV
* C=C/N=C(/O)CO.O, reaction energy 0.49 ± 0.02 eV
* C=C(O)/N=C\CO.O, reaction energy 0.91 ± 0.02 eV